Calculated reactions, lowest barriers found (gas phase, electronic energies; products apart; machine-learned potential, ±0.6 kcal/mol)

{"reactant": "NCBCc1cccs1", "reactions_kcal_mol": [{"product": "[NH2+]=C[BH-]1CC12C=CCS2", "barrier": 45, "reaction_energy": 22}, {"product": "NCB1CC12C=CCS2", "barrier": 78, "reaction_energy": 34}]}

{"reactant": "CB[SiH3]", "reactions_kcal_mol": [{"product": "BC[SiH3]", "barrier": 36, "reaction_energy": -8}, {"product": "B1C[SiH2]1.[H][H]", "barrier": 67, "reaction_energy": 51, "type": "loss of hydrogen"}]}

{"reactant": "NC(=O)CBc1ccc(F)cc1", "reactions_kcal_mol": [{"product": "N=C(O)CBc1ccc(F)cc1", "barrier": 46, "reaction_energy": 12, "type": "[1,3] hydrogen shift"}, {"product": "O=C1CB[C@@H]2C=CC(F)=C[C@H]2N1", "barrier": 71, "reaction_energy": 28}, {"product": "N=C1CBC2=CC=C(F)C(C2)O1", "barrier": 96, "reaction_energy": 56}]}